Partners for O=C(O)CF: lowest calculated barriers found (gas phase, electronic energies; relative to separate molecules; ±3 kJ/mol)

| partner | products | barrier (kJ/mol) | reaction energy (kJ/mol) |
|---|---|---|---|
| formic acid | O=C(CF)OC(O)O | 54 | 0 |
| isoprene | C=CC(C)(C)OC(=O)CF | 131 | -52 |
| phenol | O=C1C=CC=CC1C(O)(O)CF | 136 | 54 |
| imidazole | O=C(CF)OC1CN=CN1 | 140 | 5 |
| furan | O=C(CF)OC1CC=CO1 | 150 | -7 |
| methanol | COC(O)(O)CF | 152 | -18 |